Isomers, calculated energies in kJ/mol (gas phase, no zero-point energy; best shapes found; ±3 kJ/mol)

CCc1ccc(B(O)O)[nH]1 < CCC1C=CC(B(O)O)=N1 < CCC1=NC(B(O)O)C=C1 < CCC(=N)C=C=CB(O)O < CC=C=C/C=C(\N)B(O)O
0, 78, 90, 181, 202

---

COc1ccc(C)[nH]1 < COC1=NC(C)C=C1 < COC1C=CC(C)=N1 < C[C@H]1C=C[C@]2(CO2)N1 < C=C=C/C=C(\N)OC < C[OH+][c-]1ccc(C)n1
0, 12, 58, 104, 165, 249